Calculated relative energies of isomers, kcal/mol (electronic energies, gas phase; best shapes found; ±0.5 kcal/mol)

CC(O)(F)C#N < CC1(O)N=C1F < CC(O)=C=NF
0.0, 39.7, 73.9

O=C/C=C\CC(=O)CCCl < O=C(/C=C/C1CO1)CCCl < O=C(C=C=CCO)CCCl
0.0, 21.2, 21.3

N=C(C=O)C(=O)O < [NH2+]=C=C([O-])OC=O < N=C=C(O)OC=O
0.0, 29.0, 33.5

CN1C[C@H](Cl)[C@@H](N)C1=S < CN1C[C@H](Cl)[C@H](S)C1=N < CN1C[C@H](Cl)[C@@H]2S[C@@]21N < CN1C[C@H](Cl)[C@@H]1C(N)=S < CN1CC=CC1(N)SCl
0.0, 7.1, 15.7, 22.1, 24.0

CC1=C(NO)CCC1=O < CC1=C(NO)CC=C1O < C/C=C(/CC=C=O)NO
0.0, 19.8, 34.3

CC1=C[SiH](C)S1 < CC1=[S+][Si-](C)C1 < C/[SiH]=C\C(C)=S < C/[SiH]=C/C(C)=S < C=[SiH]CC(C)=S
0.0, 29.8, 38.1, 39.2, 48.0

CC1=NC(C)SC1 < C=C(C)NC(C)=S < C=C1CSC(C)N1 < C=C1CSCCN1 < C=CSCC(C)=N < C=C(CS)/N=C/C < C=CSCC(=C)N < C=C(CS)/N=C\C < C=CNC(=C)CS < CC([S-])[NH+]=C1CC1
0.0, 10.2, 11.7, 12.1, 21.4, 23.3, 24.1, 25.3, 27.2, 68.3

C[C@H]1COC[C@]1(O)C#N < C=C(C)C(O)(C#N)CO < C=C(C)C1(O)COC1=N
0.0, 7.3, 17.8

COCC(=O)/C=C\NC(C)=O < COC/C(O)=C/C=N/C(C)=O < COCC(=O)[C@H]1C=N[C@@H](C)O1
0.0, 11.4, 24.2

C=C1CC(=O)C(=O)N1 < CC1=NC(=O)C(=O)C1 < C=C1CC(=O)C(O)=N1
0.0, 5.8, 8.6